Calculated reactions (electronic energies, gas phase; reactants and products apart; closed-shell steps only)

reactant: CS[C@H:4]1C(=[CH2:3])[C@:2]1(C)C=[CH2:1]
product: CS/[CH:4]=C1/[C:2](C)=C[CH2:1][CH2:3]1
bonds: broken C2–C4; formed C1–C3
barrier: 27.0 ± 2.1 kcal/mol
reaction energy: -43.2 ± 0.6 kcal/mol

reactant: C=C[C@@]1(C)C(=[CH2:1])[C@@H:2]1[S:3][CH3:4]
product: C=CC1(C)C([CH3:1])=[CH:2]1.[S:3]=[CH2:4]
bonds: broken C2–S3, C4–H5; formed C1–H5
barrier: 55.4 ± 0.6 kcal/mol
reaction energy: 36.3 ± 0.6 kcal/mol

reactant: C=C[C@@:1]1(C)[C:2](=C)[C@@H:3]1SC
product: C=C/[C:1](C)=[C:3](/SC)[CH:2]=C
bonds: broken C1–C2, C3–H4; formed C2–H4
barrier: 71.5 ± 0.6 kcal/mol
reaction energy: -22.0 ± 0.6 kcal/mol

reactant: CS[C@H]1C(=[CH2:4])[C@:3]1(C)[CH:2]=[CH2:1]
product: CSC1C([CH3:4])=[C:3]1C.[CH:1]#[CH:2]
bonds: broken C1–H5, C2–C3; formed C4–H5
barrier: 77.9 ± 0.6 kcal/mol
reaction energy: 46.0 ± 0.6 kcal/mol

reactant: CO[CH:3](C=[S:4])[CH2:2]C#[CH:1]
product: CO/[CH:3]=C/[S:4][CH:1]=C=[CH2:2]
bonds: broken C2–C3; formed C1–S4
barrier: 27.8 ± 0.6 kcal/mol
reaction energy: -1.8 ± 0.6 kcal/mol

reactant: C#CC[CH:1](C=[S:2])[O:3][CH3:4]
product: C#CC/[CH:1]=C/[SH:2].[O:3]=[CH2:4]
bonds: broken C1–O3, C4–H5; formed S2–H5
barrier: 42.2 ± 0.6 kcal/mol
reaction energy: 10.5 ± 0.6 kcal/mol

reactant: COC([CH2:2]C#[CH:1])[CH:3]=[S:4]
product: COC1[CH:2]=C=[CH:1][S:4][CH2:3]1
bonds: broken C2–H5; formed C1–S4, C3–H5
barrier: 49.5 ± 0.6 kcal/mol
reaction energy: 0.8 ± 0.6 kcal/mol

reactant: C#CC[CH:1](C=[S:2])OC
product: C#CC/[C:1](=C\[SH:2])OC
bonds: broken C1–H3; formed S2–H3
barrier: 61.4 ± 0.6 kcal/mol
reaction energy: -3.7 ± 0.6 kcal/mol

reactant: CO[CH:3](C=[S:4])C[C:2]#[CH:1]
product: CO[C:3]1=C[S:4][CH:1]=[CH:2]C1
bonds: broken C3–H5; formed C1–S4, C2–H5
barrier: 63.6 ± 0.6 kcal/mol
reaction energy: -39.9 ± 0.6 kcal/mol

reactant: C[C:2](Cl)(C=[CH2:1])[Br:3]
product: C/[C:2](Cl)=C\[CH2:1][Br:3]
bonds: broken C2–Br3; formed C1–Br3
barrier: 40.8 ± 2.0 kcal/mol
reaction energy: -3.8 ± 0.4 kcal/mol

reactant: C=C[C:1](Cl)([CH3:2])[Br:3]
product: C=C[C:1](Cl)=[CH2:2].[BrH:3]
bonds: broken C1–Br3, C2–H4; formed Br3–H4
barrier: 46.1 ± 2.1 kcal/mol
reaction energy: 15.5 ± 0.5 kcal/mol

reactant: C[C:2](Br)(C=[CH2:1])[Cl:3]
product: C/[C:2](Br)=C\[CH2:1][Cl:3]
bonds: broken C2–Cl3; formed C1–Cl3
barrier: 49.0 ± 2.0 kcal/mol
reaction energy: -1.9 ± 0.4 kcal/mol

reactant: C[C:3](Cl)([CH:2]=[CH2:1])[Br:4]
product: C[C@@:3]1(Cl)[CH2:1][C@H:2]1[Br:4]
bonds: broken C3–Br4; formed C1–C3, C2–Br4
barrier: 51.3 ± 2.0 kcal/mol
reaction energy: 5.8 ± 0.4 kcal/mol

reactant: C=C[C:1](Br)([CH3:2])[Cl:3]
product: C=C[C:1](Br)=[CH2:2].[ClH:3]
bonds: broken C1–Cl3, C2–H4; formed Cl3–H4
barrier: 51.9 ± 0.5 kcal/mol
reaction energy: 14.4 ± 0.4 kcal/mol

reactant: C[C:3](Br)([CH:2]=[CH2:1])[Cl:4]
product: C[C@:3]1(Br)[CH2:1][C@@H:2]1[Cl:4]
bonds: broken C3–Cl4; formed C1–C3, C2–Cl4
barrier: 57.1 ± 2.0 kcal/mol
reaction energy: 6.0 ± 0.4 kcal/mol

reactant: CCO[C:1](C)([CH3:2])[CH2:3]C(CC)=[NH:4]
product: CCC(=[CH2:3])[NH2:4].CCO[C:1](C)=[CH2:2]
bonds: broken C1–C3, C2–H5; formed N4–H5
barrier: 59.3 ± 0.8 kcal/mol
reaction energy: 22.0 ± 0.8 kcal/mol

reactant: CCOC(C)(C)C[C:1](=[NH:2])[CH2:3]C
product: CCOC(C)(C)C[C:1]#[N:2].C[CH3:3]
bonds: broken C1–C3, N2–H4; formed C3–H4
barrier: 103.2 ± 0.8 kcal/mol
reaction energy: 4.7 ± 0.8 kcal/mol

reactant: C1C[C:2]2([NH2:1])CON1C[S:3]2
product: C1C[C:2](=[NH:1])CON1C[SH:3]
bonds: broken N1–H4, C2–S3; formed S3–H4
barrier: 49.2 ± 0.6 kcal/mol
reaction energy: 7.4 ± 0.7 kcal/mol

reactant: N[C:1]12CON(C[CH2:2]1)C[S:3]2
product: N[C:1]1=[CH:2]CN(C[SH:3])OC1
bonds: broken C1–S3, C2–H4; formed S3–H4
barrier: 50.9 ± 0.6 kcal/mol
reaction energy: 11.2 ± 0.6 kcal/mol

reactant: N[C:1]12CCN(C[S:2]1)O[CH2:3]2
product: N[C:1]1=[CH:3]ON(C[SH:2])CC1
bonds: broken C1–S2, C3–H4; formed S2–H4
barrier: 52.7 ± 0.6 kcal/mol
reaction energy: 11.2 ± 0.6 kcal/mol

reactant: NC12CC[N:1](CS1)[O:2][CH2:3]2
product: NC1([CH:3]=[O:2])CC[NH:1]CS1
bonds: broken N1–O2, C3–H4; formed N1–H4
barrier: 55.0 ± 2.1 kcal/mol
reaction energy: -34.5 ± 0.6 kcal/mol

reactant: NC12CC[N:1]([CH2:2]S1)[O:3]C2
product: NC1(C[OH:3])CC[N:1]=[CH:2]S1
bonds: broken N1–O3, C2–H4; formed O3–H4
barrier: 55.5 ± 2.1 kcal/mol
reaction energy: -36.2 ± 0.7 kcal/mol

reactant: CC(=C=S)C1=N[O:1][O:2]1
product: CC(=C=S)C(N=[O:1])=[O:2]
bonds: broken O1–O2
barrier: 15.3 ± 2.1 kcal/mol
reaction energy: -51.5 ± 2.1 kcal/mol

reactant: C=[C:1]=C1[N:2](CC)[C:3]1(Cl)CC
product: C=[C:1]1/C(=[N:2]\CC)[C:3]1(Cl)CC
bonds: broken N2–C3; formed C1–C3
barrier: 37.4 ± 2.1 kcal/mol
reaction energy: -6.9 ± 0.7 kcal/mol

reactant: CCC1(Cl)[C:2](=C=[CH2:1])[N:3]1[CH2:4]C
product: CCC(Cl)([C:2]#C[CH3:1])/[N:3]=[CH:4]/C
bonds: broken C2–N3, C4–H5; formed C1–H5
barrier: 38.1 ± 0.7 kcal/mol
reaction energy: -27.0 ± 0.7 kcal/mol

reactant: C=C=[C:1]1[N:2](CC)[C:3]1(CC)[Cl:4]
product: C=C=[C:1](/[C:3](CC)=[N:2]\CC)[Cl:4]
bonds: broken C1–N2, C3–Cl4; formed C1–Cl4
barrier: 42.0 ± 2.1 kcal/mol
reaction energy: -20.9 ± 0.7 kcal/mol

reactant: C=[C:1]=C1N([CH2:2]C)C1(Cl)CC
product: C=[CH:1][C-]1/[N+](=[CH:2]/C)C1(Cl)CC
bonds: broken C2–H3; formed C1–H3
barrier: 46.2 ± 0.7 kcal/mol
reaction energy: 10.7 ± 0.7 kcal/mol

reactant: C=C=[C:1]1C(Cl)(CC)[N:2]1[CH2:3]C
product: C=C=[CH:1]C(Cl)(CC)/[N:2]=[CH:3]/C
bonds: broken C1–N2, C3–H4; formed C1–H4
barrier: 48.6 ± 2.2 kcal/mol
reaction energy: -27.3 ± 0.7 kcal/mol

reactant: C=C=[C:1]1[N:2](CC)[C:3]1(Cl)[CH2:4]C
product: C=C=[C:1](/[C:3](Cl)=[N:2]/CC)[CH2:4]C
bonds: broken C1–N2, C3–C4; formed C1–C4
barrier: 61.6 ± 2.1 kcal/mol
reaction energy: -31.2 ± 0.7 kcal/mol

reactant: C[C:1]1(C(=O)F)C=N[C:2]1=O
product: C/[C:1](=C/N=[C:2]=O)C(=O)F
bonds: broken C1–C2
barrier: 19.5 ± 0.6 kcal/mol
reaction energy: -23.4 ± 0.6 kcal/mol

reactant: C[C:1]1(C(=O)F)C=N[C:2]1=O
product: C/[C:1](=C\N=[C:2]=O)C(=O)F
bonds: broken C1–C2
barrier: 21.8 ± 0.6 kcal/mol
reaction energy: -27.4 ± 0.6 kcal/mol

reactant: C[C:1]1([C:2](=O)[F:3])[CH:4]=N[C:5]1=O
product: C[C:1](=[C:2]=O)[CH:4](N=[C:5]=O)[F:3]
bonds: broken C1–C5, C2–F3; formed F3–C4
barrier: 42.2 ± 0.6 kcal/mol
reaction energy: -4.1 ± 0.6 kcal/mol

reactant: C[C:1]1(C(=O)F)[CH:2]=[N:3][C:4]1=O
product: C[C:1](C(=O)F)=[C:4]=O.[CH:2]#[N:3]
bonds: broken C1–C2, N3–C4
barrier: 45.0 ± 0.6 kcal/mol
reaction energy: 0.7 ± 0.6 kcal/mol

reactant: C/[C:3](CCl)=[CH:4]\S.CC1C([SH:2])=[C:1]1O
product: C[C@@H]1C(=[S:2])[C@:1]1(O)[C@H:4](S)[C@@H:3](C)CCl
bonds: broken S2–H5; formed C1–C4, H5–C3
barrier: 21.6 ± 0.8 kcal/mol
reaction energy: -37.9 ± 0.8 kcal/mol

reactant: C/C(=[CH:3]\S)[CH2:4]Cl.CC1[C:1](O)=[C:2]1S
product: C/C([C@@H:3](S)[C@:1]1(O)[C@H](C)[C@H:2]1S)=[CH:4]\Cl
bonds: broken C4–H5; formed C1–C3, C2–H5
barrier: 24.7 ± 0.8 kcal/mol
reaction energy: -45.4 ± 0.8 kcal/mol

reactant: CC1[C:1](O)=[C:2]1S.S/[CH:4]=C(/CCl)[CH3:3]
product: C[C@H]1[C@H:1](O)[C@@:2]1(S)[C@H:4](S)C(CCl)=[CH2:3]
bonds: broken C3–H5; formed C1–H5, C2–C4
barrier: 35.5 ± 0.8 kcal/mol
reaction energy: -38.8 ± 0.8 kcal/mol

reactant: C/[C:2](CCl)=[CH:3]\S.CC1C(S)=C1[OH:1]
product: C[C@@H]1C(S)=C1[O:1][C@:2](C)(CCl)[CH2:3]S
bonds: broken O1–H4; formed O1–C2, H4–C3
barrier: 45.0 ± 0.8 kcal/mol
reaction energy: -16.0 ± 0.9 kcal/mol

reactant: C[CH:1]1[O:2][CH2:3]/[C:4]1=C(\N)F
product: C[CH:1]=[O:2].NC(F)=[C:4]=[CH2:3]
bonds: broken C1–C4, O2–C3
barrier: 48.1 ± 2.1 kcal/mol
reaction energy: 19.9 ± 0.6 kcal/mol

reactant: CCC/C(=[CH:3]/[CH2:2]C(C)=[CH2:1])[NH:4]C
product: CCC/C([CH2:3][CH:2]=C(C)[CH3:1])=[N:4]\C
bonds: broken C2–H5, N4–H6; formed C1–H6, C3–H5
barrier: 65.2 ± 0.8 kcal/mol
reaction energy: -4.1 ± 0.8 kcal/mol

reactant: C1CN([OH:2])C1=[O:1]
product: C1C[N+]([O-:2])=C1[OH:1]
bonds: broken O2–H3; formed O1–H3
barrier: 29.1 ± 0.4 kcal/mol
reaction energy: 15.4 ± 0.4 kcal/mol

reactant: O=[C:1]1[CH2:2][CH2:3][N:4]1O
product: O=[C:1]=[N:4]O.[CH2:2]=[CH2:3]
bonds: broken C1–C2, C3–N4
barrier: 46.2 ± 0.4 kcal/mol
reaction energy: 26.5 ± 0.4 kcal/mol

reactant: O=C1CC[N:1]1[OH:2]
product: O=C1CC[NH+:1]1[O-:2]
bonds: broken O2–H3; formed N1–H3
barrier: 57.1 ± 0.4 kcal/mol
reaction energy: 30.7 ± 0.4 kcal/mol

reactant: O=[C:1]1[CH2:2][CH2:3][N:4]1O
product: O=[C:1]=[CH2:2].O[N:4]=[CH2:3]
bonds: broken C1–N4, C2–C3
barrier: 61.2 ± 0.4 kcal/mol
reaction energy: 23.7 ± 0.4 kcal/mol

reactant: O=C1C[CH2:1][N:2]1[OH:3]
product: O=C1C[CH:1]=[N:2]1.[OH2:3]
bonds: broken C1–H4, N2–O3; formed O3–H4
barrier: 72.3 ± 0.5 kcal/mol
reaction energy: -12.3 ± 0.4 kcal/mol